Isomers by computed energy, kJ/mol (gas phase, no zero-point energy; best shapes found)

| isomer | energy |
|---|---|
| N#CN(NC=O)C1CCC1 | 0 |
| N#CN(/N=C/O)C1CCC1 | 26 ± 3 |
| N#C[NH+](/N=[C-]/O)C1CCC1 | 284 ± 3 |

| isomer | energy |
|---|---|
| [N-]=[N+]=NCc1ccco1 | 0 |
| N=N/N=C/c1ccco1 | 31 ± 3 |
| C=C1OC=CC1N=[N+]=[N-] | 64 ± 3 |
| C=N/N=N\c1ccco1 | 83 ± 3 |

| isomer | energy |
|---|---|
| CC1(S)OCCO1 | 0 |
| CC(=S)OCCO | 2 ± 2 |
| SC1COCCO1 | 33 ± 2 |
| C=C(S)OCCO | 66 ± 2 |

| isomer | energy |
|---|---|
| CN=[N+]=[N-] | 0 |
| C=NN=N | 59 ± 2 |
| C=N[NH+]=[N-] | 142 ± 1 |

| isomer | energy |
|---|---|
| [N-]=[N+]=NCc1ccc(C(F)(F)F)cc1 | 0 |
| N=N/N=C\c1ccc(C(F)(F)F)cc1 | 52 ± 4 |
| C=N/N=N\c1ccc(C(F)(F)F)cc1 | 89 ± 4 |
| C=C1C=CC(C(F)(F)F)=CC1N=[N+]=[N-] | 121 ± 4 |

| isomer | energy |
|---|---|
| C#CC1=CC(Cl)C1=C | 0 |
| C#CC(=C=C)/C=C/Cl | 25 ± 2 |
| C=C1C2=CC(Cl)C=C12 | 120 ± 3 |

| isomer | energy |
|---|---|
| CC(=O)CC(F)=S | 0 |
| C/C(O)=C\C(F)=S | 12 ± 2 |
| C=C(O)/C=C(/F)S | 72 ± 2 |
| CC1(O)C=C(F)S1 | 77 ± 2 |

| isomer | energy |
|---|---|
| CC(=N)/C(C)=C\C=N | 0 |
| CC(=N)C1(C)C=CN1 | 72 ± 2 |
| C[C@H]1N[C@@H]2C=N[C@]12C | 113 ± 2 |

| isomer | energy |
|---|---|
| C=C1C(=O)NC1=C(C)C | 0 |
| CC(C)=C=C(C)N=C=O | 9 ± 3 |
| CC(C)=C=NC(C)=C=O | 105 ± 3 |
| CC(C)=C1N2C(=O)C12C | 154 ± 3 |
| CC1(C)O[C@]23N4[C@@]2(C)[C@]413 | 425 ± 3 |

| isomer | energy |
|---|---|
| CCC(=O)C(=N)S | 0 |
| NC(=S)C1(O)CC1 | 23 ± 2 |
| OC1=C(S)NCC1 | 30 ± 2 |
| N=C(S)C1(O)CC1 | 77 ± 2 |